Calculated relative energies of isomers, kcal/mol (gas phase, no zero-point energy; best shapes found; ±0.6 kcal/mol)

CC(N)C1=CCNCC1 < C/C=C(/CCN)C(C)=N < C=C/C(CCN)=C(/C)N
0.0, 4.6, 7.6

CN1CC[SiH2]C1CBr < CN(CCBr)C1C[SiH2]1 < C[NH+](CCBr)C1C[SiH-]1 < C[NH+](C[CH-]Br)C1C[SiH2]1
0.0, 32.8, 61.7, 92.5

C[C@@H]1C[Si@@H](C)NCN1 < C[SiH2][C@@H]1NCN[C@@H]1C < C=N[C@@H]([SiH2]C)[C@@H](C)N < C=N[C@H](C)[C@@H](N)[SiH2]C < C/C=N/CNC[SiH2]C < C[SiH2][NH+]1[CH-]C(C)NC1
0.0, 31.9, 37.6, 40.4, 41.3, 79.0

C/C=C(/NC)C(=O)F < CN/C(=C/F)C(C)=O < CNC(=C=O)C(C)F
0.0, 14.5, 25.3

COC(=O)CC(=S)OCF < CO[C@@]1(O)CC(=S)O[C@H]1F < COC(=O)/C=C(\S)OCF < CO/C(O)=C\C(=S)OCF
0.0, 5.5, 9.7, 20.9

CSC(=O)CO < COC(=S)CO < COC1(O)CS1 < CO[C@@H]1S[C@@H]1O < CO/C(S)=C\O < C=C(OC)SO < COC1(S)CO1
0.0, 12.7, 23.0, 25.5, 27.0, 37.0, 39.6